Calculated reactions, lowest barriers found (electronic energies, gas phase; reactants and products apart; closed-shell steps only; from a machine-learned potential)

**BO.COC(=O)OCOC(C)=O**

| product | reaction energy (kJ/mol) | barrier (kJ/mol) | kind |
|---|---|---|---|
| COC(OBO)OCOC(C)=O | -132 ± 4 | 79 ± 4 | addition |
| CC=O.COC(=O)OCOBO | -104 ± 4 | 102 ± 4 |  |
| CO[C@H]1OCO[C@](C)(OBO)O1 | -101 ± 4 | 105 ± 4 |  |
| BOC(C)(O)OCOC(=O)OC | 5 ± 4 | 164 ± 4 | addition |
| BOC(O)(OC)OCOC(C)=O | 21 ± 4 | 165 ± 4 | addition |
| BOC(=O)OC.CC(=O)OCO | 13 ± 4 | 223 ± 4 |  |

**C[SiH2]C(O)=S.NC1(CS)CN1**

| product | reaction energy (kJ/mol) | barrier (kJ/mol) | kind |
|---|---|---|---|
| C[Si@H](NC[C@H](N)CS)C(O)=S | -216 ± 3 | 139 ± 3 |  |
| C[SiH2]C(=S)SCC1(N)CN1.O | -21 ± 3 | 186 ± 3 |  |
| C[SiH2][C@H](O)SN1C[C@]1(N)CS | 18 ± 3 | 247 ± 3 | addition |

**BC.COC(=O)OCCC(=O)O**

| product | reaction energy (kJ/mol) | barrier (kJ/mol) | kind |
|---|---|---|---|
| CBOC.O=COCCC(=O)O | -145 ± 4 | 73 ± 4 |  |
| C.CBOC(=O)OCCC(=O)O | -211 ± 4 | 206 ± 4 |  |

**COCC(C)OCN=S**

| product | reaction energy (kJ/mol) | barrier (kJ/mol) | kind |
|---|---|---|---|
| C=NS.COCC(C)=O | -46 ± 9 | 119 ± 9 |  |
| COCC(C)O/C=N/S | -105 ± 9 | 195 ± 9 | [1,3] hydrogen shift |
| C=NSOC(C)COC | -58 ± 9 | 208 ± 9 | [1,3] shift of a group |
| C=CCOC.OCN=S | 73 ± 9 | 299 ± 9 |  |
| C/C=C/OC.OCN=S | 47 ± 9 | 301 ± 9 |  |
| C=C(C)OCN=S.CO | 77 ± 9 | 314 ± 9 | loss of methanol |

**C=CN(O)SC(C)CCN**

| product | reaction energy (kJ/mol) | barrier (kJ/mol) | kind |
|---|---|---|---|
| CC(CCN)S/N=C/CO | -165 ± 3 | 163 ± 9 | [1,3] shift of a group |
| C=CCCN.C=CN(O)S | 105 ± 3 | 310 ± 3 |  |

**C[B-]1([N+]2(C)OC3CC32)CC(=O)C1**

| product | reaction energy (kJ/mol) | barrier (kJ/mol) | kind |
|---|---|---|---|
| C/[N+](=C\CC=O)[B-]1(C)CC(=O)C1 | -291 ± 4 | 130 ± 9 |  |

**CC(O)=C=S.NC1=CCC=N1**

| product | reaction energy (kJ/mol) | barrier (kJ/mol) | kind |
|---|---|---|---|
| C[C@]1(O)C(=S)[C@H]2C[C@@H]1C(N)=N2 | -203 ± 3 | 73 ± 4 | [4+2] cycloaddition |
| C/C(O)=C\SC1CC=NC1=N | -146 ± 3 | 88 ± 3 | addition |

**CCC1COCC1=O**

| product | reaction energy (kJ/mol) | barrier (kJ/mol) | kind |
|---|---|---|---|
| C=C.OC1=CCOC1 | 165 ± 1 | 265 ± 2 | loss of ethylene |
| C=C(CC)C(=O)CO | 17 ± 1 | 294 ± 1 |  |
| CCC1=C(O)COC1 | 46 ± 1 | 334 ± 2 | [1,3] hydrogen shift |
| CCC1(C=O)COC1 | 98 ± 1 | 337 ± 2 |  |

**BO.COC(=O)OCCl**

| product | reaction energy (kJ/mol) | barrier (kJ/mol) | kind |
|---|---|---|---|
| COC1(OCCl)O[BH2-][OH+]1 | 65 ± 3 | 71 ± 3 | [2+2] cycloaddition |
| COC(OBO)OCCl | -135 ± 3 | 80 ± 3 | addition |
| COBO.O=COCCl | -124 ± 3 | 133 ± 3 |  |
| COC=O.OBOCCl | -136 ± 3 | 136 ± 3 |  |
| COC(=O)OC(Cl)BO.[H][H] | 9 ± 3 | 190 ± 3 |  |
| BOC(=O)OC.OCCl | 26 ± 3 | 224 ± 3 |  |

**C=COCC(=O)C=C=O**

| product | reaction energy (kJ/mol) | barrier (kJ/mol) | kind |
|---|---|---|---|
| O=C1CO[C@H]2CC(=O)[C@@H]12 | -36 ± 2 | 140 ± 2 |  |
| C=CO/C=C(/O)C=C=O | 72 ± 2 | 291 ± 2 | [1,3] hydrogen shift |
| C=C=O.C=COC=C=O | 187 ± 2 | 332 ± 2 | loss of ketene |

**COC(=O)OCCC(=O)O.F**

| product | reaction energy (kJ/mol) | barrier (kJ/mol) | kind |
|---|---|---|---|
| COC(O)(F)OCCC(=O)O | 27 ± 3 | 129 ± 3 | addition |
| COC(=O)OCCC(=O)F.O | 27 ± 3 | 164 ± 3 |  |
| CO.O=C(O)CCOC(=O)F | 46 ± 3 | 191 ± 3 |  |
| COC(=O)F.O=C(O)CCO | 31 ± 3 | 191 ± 3 |  |

**C=C(F)C1(CO)[OH+][BH2-]C1=N**

| product | reaction energy (kJ/mol) | barrier (kJ/mol) | kind |
|---|---|---|---|
| BO.C=C(F)C(=C=N)CO | -53 ± 3 | 100 ± 3 | retro-[2+2] cycloaddition |
| C=CC1(CO)OBC1=N.F | -98 ± 3 | 290 ± 3 | loss of hydrogen fluoride |